Isomers by computed energy, eV (gas phase, electronic energies; best shapes found; machine-learned potential, ±0.014 eV)

isomer,energy
C/C(F)=C\C(=S)C(C)F,0.00
CC(F)=C=C(S)C(C)F,0.85
C[C@@H](F)C#C[C@@](C)(F)S,1.01

isomer,energy
CC1OC=CCC1=O,0.00
C[C@@]12O[C@@H]1CCC2=O,0.12
CC1=C(O)CC=CO1,0.33
C=C1OC[C@@H]2C[C@]12O,0.93
C/C=C\OC(C)=C=O,1.50
C=C=C(O)C/C=C\O,1.56